[3,3] sigmatropic shift, calculated reaction energy and barrier (gas phase, no zero-point energy; closed-shell steps only)

(reaction energy, barrier; kcal/mol)
C=C1CC1(N)N=C=O → C=C1CC(=O)N=C1N: -45.0 ± 0.6, 24.0 ± 0.6
C/C(F)=C(/C)OC(O)N=N → CC(=O)C(C)(F)N/N=C\O: -29.9 ± 0.7, 36.5 ± 0.7
C=C1CC(O)C=CCO1 → C=C[C@@H]1CC(=O)C[C@@H]1O: -20.1 ± 0.4, 38.0 ± 0.4
C=C(C)OC(Cl)C(=N)O → CC(=O)CN/C(O)=C/Cl: -2.4 ± 0.6, 52.0 ± 0.7
O=C1[C@@H](Br)[C@H]1OC(=S)Cl → O=C(Cl)SOC1=CC1Br: 10.3 ± 0.6, 54.3 ± 2.1
[C-]#[N+]CCC#N → C=[C-][N+]#CN=C: 57.8 ± 0.4, 74.2 ± 0.5